Loss of hydrogen, calculated (gas phase, no zero-point energy; products apart; closed-shell steps only; from a machine-learned potential)

(barrier, reaction energy; kJ/mol)
[SiH3]/C=C\Cl | [H][H].[SiH2]=C=CCl | 408 ± 1 | 262 ± 1
C/C(O)=C(\N)C(C)Br | CC(=O)C(=N)C(C)Br.[H][H] | 408 ± 2 | 84 ± 2
[BH3-][NH2+]CBr | BNCBr.[H][H] | 167 ± 1 | 0 ± 1
CC1CSNC(N)=N1 | CC1=NC(N)=NSC1.[H][H] | 270 ± 2 | 102 ± 2
CCC([SiH3])CO | CCC([SiH3])C=O.[H][H] | 378 ± 2 | 88 ± 2
CC(C)(Cl)C(N)=C=N | CC(C)(Cl)C(=N)C#N.[H][H] | 322 ± 3 | 30 ± 2